Isomers by computed energy, kcal/mol (gas phase, no zero-point energy; best shapes found)

isomer,energy
C/C(F)=C(/C=N)C(C)C,0.0
CC(C)C1=C(N)C1(C)F,23.3 ± 0.7
CC(C)[C@@H]1C(=N)[C@@]1(C)F,24.7 ± 0.7
C/C(F)=C(\[C]N)C(C)C,32.6 ± 0.7

---

isomer,energy
NC1=NONC1Cl,0.0
N[C@@]1(N=O)N[C@@H]1Cl,11.1 ± 0.5
NC(=N\[O-])/[NH+]=C/Cl,15.0 ± 0.5

---

isomer,energy
COC(=O)CC(CC=O)C(=O)OC,0.0
COC(=O)[C@@H]1C=CO[C@](O)(OC)C1,15.3 ± 0.5
COC(=O)[C@@H]1C=C(OC)O[C@H](O)C1,16.7 ± 0.6
COC(=O)CC1=C(OC)OC(O)C1,20.2 ± 0.5
COC(=O)C/C(CC=O)=C(\O)OC,24.0 ± 0.5

---

isomer,energy
C[C@@H]1CC[SiH2][C@H]1C#N,0.0
CC1CC[SiH2]C1=C=N,21.8 ± 0.6
C=C[SiH2]/C(C=N)=C/C,34.7 ± 0.6
C[C@@H]1CC[SiH-][C@@H]1C#[NH+],73.0 ± 2.1